Isomers, calculated energies in eV (electronic energies, gas phase; best shapes found; machine-learned potential, ±0.02 eV)

FC/C=C/CN=C=S < N#CSC/C=C/CF < C=CC(CF)SC#N < FC[C@H]1C[C@@H]1N=C=S
0.00, 0.10, 0.19, 0.24

---

C=CCN=C=S < C=CCSC#N < C=CCC1=NS1
0.00, 0.13, 1.49